Calculated reaction energies (gas phase, no zero-point energy; ±0.4 kcal/mol)

Reactions of C=C=C(N)NO
1. C=C/C(N)=[NH+]\[O-]; reaction energy -20.6 kcal/mol  ([1,4] hydrogen shift)
2. C=C/C(N)=N/O; reaction energy -37.1 kcal/mol  ([1,3] hydrogen shift)
3. C=C1NC1(N)O; reaction energy -31.9 kcal/mol